Calculated reactions and barriers (gas phase, electronic energies; reactants and products apart; ±0.6 kcal/mol)

CC(=[O:3])[OH:4].N=[C:2]=[N:1]C[SiH3] → CC([O:3][C:2](=N)[NH:1]C[SiH3])=[O:4] (addition): broken O4-H5; formed N1-H5, C2-O3; reaction energy -16.0 kcal/mol, barrier 12.5 kcal/mol

C[C:3](O)=[O:4].[SiH3]C[N:1]=C=[NH:2] → C[C:3](O)([N:1](C#[N:2])C[SiH3])[OH:4] (addition): broken N2-H5; formed N1-C3, H5-O4; reaction energy -0.6 kcal/mol, barrier 30.1 kcal/mol

CC(=O)[OH:2].N=C=NC[SiH3:1] → CC(=O)[O:2][SiH2:1]CN=C=N.[H:3][H:4] (exchange): broken Si1-H3, O2-H4; formed Si1-O2, H3-H4; reaction energy -17.3 kcal/mol, barrier 45.7 kcal/mol

C[C:3](O)=[O:4].N=[C:2]=N[CH2:1][SiH3] → C[CH:3](O)[O:4][C:2](=N)/N=[CH:1]/[SiH3] (addition): broken C1-H5; formed C2-O4, H5-C3; reaction energy 2.0 kcal/mol, barrier 51.1 kcal/mol

C[C:3](O)=[O:4].N=[C:2]=N[CH2:1][SiH3] → C[C:3](O)([C:2](=N)/N=[CH:1]/[SiH3])[OH:4] (addition): broken C1-H5; formed C2-C3, H5-O4; reaction energy 4.5 kcal/mol, barrier 54.4 kcal/mol